Calculated reactions (electronic energies, gas phase; products apart; closed-shell steps only; ±1 kcal/mol)

reactant: O=C(O)CC[CH:1](c1ccc(C(F)(F)F)cc1)[CH2:2][OH:3]
product: O=C(O)CC[C:1](c1ccc(C(F)(F)F)cc1)=[CH2:2].[OH2:3]
bonds: broken C1–H4, C2–O3; formed O3–H4
barrier: 72 kcal/mol
reaction energy: 9 kcal/mol

---

reactant: Clc1cc[c:2](CC(C[OH:1])C2CC2)[cH:3]c1
product: ClC1=C[C@@H:3]2[O:1]C[C@@H](C3CC3)C[C@H:2]2C=C1
bonds: broken O1–H4; formed O1–C3, C2–H4
barrier: 82 kcal/mol
reaction energy: 22 kcal/mol

reactant: Clc1ccc(C[CH:1](C2CC2)[CH2:2][OH:3])cc1
product: Clc1ccc(C[CH2:1]C2CC2)cc1.[CH2:2]=[O:3]
bonds: broken C1–C2, O3–H4; formed C1–H4
barrier: 94 kcal/mol
reaction energy: 20 kcal/mol

reactant: OCC(C1CC1)[CH2:1]c1cc[c:2](Cl)cc1
product: OCC(C1CC1)[CH:1]=C1C=C[CH:2](Cl)C=C1
bonds: broken C1–H3; formed C2–H3
barrier: 100 kcal/mol
reaction energy: 28 kcal/mol